Computed reactions and barriers (gas phase, electronic energies; products apart; closed-shell steps only; from a machine-learned potential)

reactant: CC/[CH:1]=[N+](/C)[BH2-:2]C
product: CC[CH2:1]N(C)[BH:2]C
bonds: broken B2–H3; formed C1–H3
barrier: 29.6 ± 0.5 kcal/mol
reaction energy: -28.4 ± 0.5 kcal/mol

reactant: CC/[CH:1]=[N+:2](/C)[BH2-:3]C
product: CC[CH:1]1[NH+:2](C)[BH-:3]1C
bonds: broken B3–H4; formed C1–B3, N2–H4
barrier: 64.9 ± 0.6 kcal/mol
reaction energy: -3.1 ± 0.5 kcal/mol

reactant: CC/[CH:1]=[N+:2](/C)[BH2-:4][CH3:3]
product: CC[CH:1]1[N+:2](C)([CH3:3])[BH2-:4]1
bonds: broken C3–B4; formed C1–B4, N2–C3
barrier: 84.3 ± 0.6 kcal/mol
reaction energy: 8.7 ± 0.5 kcal/mol

* * *

reactant: CC[C@H]1C=C(C([CH3:1])=[O:2])[C@@H](C)C1
product: CC[C@H]1C=C(C(=[CH2:1])[OH:2])[C@@H](C)C1
bonds: broken C1–H3; formed O2–H3
barrier: 67.6 ± 0.5 kcal/mol
reaction energy: 11.6 ± 0.4 kcal/mol

reactant: CC(C1=[CH:2][C@H]([CH2:1]C)C[C@@H]1C)=[O:3]
product: C/C(=C1\[C@@H](C)C[C@H]2[C@H:1](C)[C@@H:2]12)[OH:3]
bonds: broken C1–H4; formed C1–C2, O3–H4
barrier: 68.3 ± 0.4 kcal/mol
reaction energy: 19.4 ± 0.5 kcal/mol

reactant: CC[C@H:1]1C=C(C(C)=O)[C@@H:2](C)[CH2:3]1
product: CC/[CH:1]=C/C(C(C)=O)=[C:2](C)[CH3:3]
bonds: broken C1–C3, C2–H4; formed C3–H4
barrier: 85.8 ± 0.5 kcal/mol
reaction energy: 17.6 ± 0.5 kcal/mol

* * *

reactant: S=[C:1]=C(Cl)[CH:2]1C[CH2:3]1
product: S=[C:1]1C(Cl)=[CH:2]C[CH2:3]1
bonds: broken C2–C3; formed C1–C3
barrier: 46.1 ± 0.5 kcal/mol
reaction energy: -36.9 ± 0.5 kcal/mol

reactant: C(=[S:1])=[C:2](C1CC1)[Cl:3]
product: C([S:1][Cl:3])#[C:2]C1CC1
bonds: broken C2–Cl3; formed S1–Cl3
barrier: 58.3 ± 2.1 kcal/mol
reaction energy: 12.1 ± 0.5 kcal/mol

reactant: ClC(=[C:2]=[S:1])[CH:3]1C[CH2:4]1
product: ClC1=[C:2]2[S:1][CH2:4]C[CH:3]12
bonds: broken C3–C4; formed S1–C4, C2–C3
barrier: 62.5 ± 2.1 kcal/mol
reaction energy: 18.1 ± 0.5 kcal/mol

reactant: S=[C:1]=C(Cl)[CH:2]1CC1
product: S=[CH:1]C(Cl)=[C:2]1CC1
bonds: broken C2–H3; formed C1–H3
barrier: 67.2 ± 0.5 kcal/mol
reaction energy: 2.3 ± 0.5 kcal/mol

reactant: S=C=C(Cl)[CH:1]1[CH2:2][CH2:3]1
product: S=C=C(Cl)[C:1]([CH3:2])=[CH2:3]
bonds: broken C1–H4, C2–C3; formed C2–H4
barrier: 72.1 ± 2.1 kcal/mol
reaction energy: -11.2 ± 0.5 kcal/mol

reactant: Cl[C:2](=C=[S:1])[CH:3]1C[CH2:4]1
product: C1[CH:3]=[CH:4]1.Cl[C:2]#C[SH:1]
bonds: broken C2–C3, C4–H5; formed S1–H5
barrier: 80.9 ± 0.5 kcal/mol
reaction energy: 71.1 ± 0.5 kcal/mol

* * *

reactant: C[C@H:1](C=[O:2])[C@H](O)[CH:3]=[O:4]
product: C[C:1]1=C[O:2][C@@H:3]([OH:4])[C@H]1O
bonds: broken C1–H5; formed O2–C3, O4–H5
barrier: 45.9 ± 0.3 kcal/mol
reaction energy: 1.1 ± 0.3 kcal/mol

reactant: C[C@H]([CH:1]=[O:2])[C@H:3](O)C=[O:4]
product: C[C@@H]1[C@H:1]([OH:2])[O:4]C=[C:3]1O
bonds: broken C3–H5; formed C1–O4, O2–H5
barrier: 50.3 ± 0.4 kcal/mol
reaction energy: 5.3 ± 0.3 kcal/mol

reactant: O=C[C@@H:2]([CH3:1])[C@H:3](O)C=[O:4]
product: O/[CH:3]=C\[OH:4].O=C[CH:2]=[CH2:1]
bonds: broken C1–H5, C2–C3; formed O4–H5
barrier: 57.0 ± 0.3 kcal/mol
reaction energy: 32.2 ± 0.3 kcal/mol

reactant: C[C@@H]([C@H](O)[CH:3]=O)[CH:1]=[O:2]
product: C[C@H]1[C@H](O)[C:3](=O)[O:2][CH2:1]1
bonds: broken C3–H4; formed C1–H4, O2–C3
barrier: 62.0 ± 0.3 kcal/mol
reaction energy: -20.9 ± 0.3 kcal/mol

reactant: C[C@H:1](C=[O:2])[C@H](O)C=O
product: C/[C:1](=C/[OH:2])C(O)C=O
bonds: broken C1–H3; formed O2–H3
barrier: 70.0 ± 0.3 kcal/mol
reaction energy: 4.5 ± 0.3 kcal/mol

reactant: C[C@H:1]([CH:2]=O)[C@H:3](O)C=[O:4]
product: C[CH:1]=[C:2]=O.O/[CH:3]=C\[OH:4]
bonds: broken C1–C3, C2–H5; formed O4–H5
barrier: 76.9 ± 0.3 kcal/mol
reaction energy: 32.8 ± 0.3 kcal/mol